Ring closure (ring of 6): 4 computed examples (gas phase, electronic energies; closed-shell steps only; machine-learned potential)

reaction energy in kcal/mol
C=N/C(C)=C(/F)C#CF → CC1=NCC(F)=C=C1F: -18.7 ± 0.6
C=CC(Cl)=C=C=C=O → O=C1C#CC(Cl)=CC1: 7.5 ± 0.6
N#C/C=C\C#CN → NC1=C=CC=C=N1: 29.0 ± 2.1
C=C1CCOC/C1=C/C#N → C1=CC2=C(CCOC2)CN=1: 43.6 ± 0.7